Calculated relative energies of isomers, kcal/mol (gas phase, no zero-point energy; best shapes found; ±0.6 kcal/mol)

| isomer | energy |
|---|---|
| CCC(=C=CC=S)CC | 0.0 |
| CC[C@]1(C)CS[C@H]2C=C21 | 18.9 |
| C=C(CC)C1=CC1SC | 23.3 |
| CC/C(C)=C1C=C\1SC | 27.4 |

---

| isomer | energy |
|---|---|
| C[C@]1(Br)O[SiH2]O[C@H]1N | 0.0 |
| CC(=O)C(N)O[SiH2]Br | 2.4 |
| CC(Br)(C=N)O[SiH2]O | 3.6 |
| N[C@@H]1O[SiH2]O[C@@H]1CBr | 7.3 |
| C=C(Br)C(N)O[SiH2]O | 12.0 |

---

| isomer | energy |
|---|---|
| NP1C[C@H]2C[C@@H]1ON2 | 0.0 |
| NOC1C=CCP1N | 10.2 |
| NP1C[CH-]C=C1O[NH3+] | 71.8 |

---

| isomer | energy |
|---|---|
| C#CC1CCC(CC)=C1N | 0.0 |
| C#C[C@H]1CC[C@H](CC)C1=N | 0.2 |
| C=C=CCCC(=C=N)CC | 25.2 |
| C#CCCCC(=C=N)CC | 25.5 |

---

| isomer | energy |
|---|---|
| C=C=C(O)C(=O)C=C=O | 0.0 |
| C#CC(O)C(=O)C=C=O | 9.1 |
| O=C=C=CC(=O)/C=C/O | 9.5 |
| C#CC(=O)C(O)C=C=O | 16.7 |
| O=C1OC2=C=C[C@H]1[C@@H]2O | 60.2 |
| O=C1OC2=C=C[C@H]1[C@H]2O | 64.8 |

---

| isomer | energy |
|---|---|
| CN1C(=S)[C@H]2CCC(=O)[C@H]21 | 0.0 |
| CN1C=C(O)CC=CC1=S | 11.1 |
| C/N=C1\C(=O)CCC1C=S | 14.8 |
| C=NC(=S)C1C=C(O)CC1 | 16.1 |
| CN1C(=S)C2CCC(O)=C21 | 32.3 |
| CN1C(S)=C2CCC(=O)C21 | 38.4 |